Ring closure (ring of 4), calculated (electronic energies, gas phase; from a machine-learned potential, ±0.5 kcal/mol)

reaction energy, barrier in kcal/mol
C=CC(=C)/C(F)=C(\C)CS | C=CC1=C(F)C(C)(CS)C1 | 4 | 45
N=C/C(O)=C/O | OC1=CNC1O | 24 | 48
C=C(N)/C(Cl)=C/O | NC1=C(Cl)C(O)C1 | 8 | 34
O/C=C/c1ccco1 | O[C@H]1C=C2OC=C[C@@H]21 | 44 | 54
C=C(C)C(=S)CS | CC1=C(CS)SC1 | 3 | 32
C/C=C/N=C=C(F)CC | CC/C(F)=C1/N=CC1C | -7 | 34
COCCBOC#CCN | COCCBOC1=[C-]C[NH2+]1 | 44 | 52
CC(N)C#CCl | CC1[C-]=C(Cl)[NH2+]1 | 47 | 55
CC(C)C#CC(N)O | CC(C)C1=[C-]C(O)[NH2+]1 | 51 | 55
NC(=O)/C=C/O | NC1=CC(O)O1 | 34 | 44